Computed reactions and their energies (electronic energies, gas phase; products apart; closed-shell steps only; machine-learned potential, ±0.03 eV)

product, reaction energy (eV)

**CC1(N=C=S)CNCO1**
CC1=CNCO1.N#CS	1.40
CC1=CNCO1.N=C=S	1.04
C/C(CNC=O)=N/C=S	0.04
C[C@@]12CN[C@@H](O1)C(S)=N2	0.36
C=NC.CC(=O)N=C=S	0.82

* * *

**CS/C=C\N(C)C**
C=CN(C)C.C=S	1.03
CN(C)/C=C\CS	0.00
C=CSC.C=NC	0.68

* * *

**C=CN([SiH2]C)/C(C)=C/C**
C/C=N\[SiH2]C.C=C=CC	1.55

* * *

**CC1(C)C[Cl+]1**
CC[CH+]CCl	0.61
CC1C[Cl+]C1	0.50
CC[C+](C)Cl	-0.07

* * *

**CN([C@@H](N)O)[C@@H](O)Br**
CNC(N)O.O=CBr	0.62
CNC(O)Br.NC=O	0.10
CN(C=N)C(O)Br.O	0.35

* * *

**CCNC(N)(F)CN=C=N**
CC/N=C(\N)CN=C=N.F	0.35
CCNC(=N)CN=C=N.F	0.35
CC/N=C(/N)CN=C=N.F	0.48
C=NC=N.CCNC(=N)F	0.86